Easiest reactions found, calculated (electronic energies, gas phase; reactants and products apart; closed-shell steps only; from a machine-learned potential)

Reactant: C#CSC(C)F.CC/C=C(/C)Br
Product: C/C=C/[C@](C)(Br)/C=C/S[C@@H](C)F
Reaction energy: -40 ± 1 kcal/mol
Barrier: 33 ± 1 kcal/mol

Reactant: C#CSC(C)F.CC/C=C(/C)Br
Product: C=C(Br)[C@H](CC)C(=C)S[C@H](C)F
Reaction energy: -36 ± 1 kcal/mol
Barrier: 37 ± 1 kcal/mol

* * *

Reactant: CBr.CO
Product: Br.COC
Reaction energy: 6 ± 1 kcal/mol
Barrier: 51 ± 1 kcal/mol

Reactant: CBr.CO
Product: C.OCBr
Reaction energy: -7 ± 1 kcal/mol
Barrier: 72 ± 1 kcal/mol

Reactant: CBr.CO
Product: CCBr.O
Reaction energy: -16 ± 1 kcal/mol
Barrier: 94 ± 1 kcal/mol

* * *

Reactant: C=C(C)CBr.C=CC(=C)C
Product: CC1=CCCC(C)(CBr)C1
Reaction energy: -44 ± 1 kcal/mol
Barrier: 24 ± 1 kcal/mol

Reactant: C=C(C)CBr.C=CC(=C)C
Product: CC1=CCC(C)(CBr)CC1
Reaction energy: -43 ± 1 kcal/mol
Barrier: 24 ± 1 kcal/mol

Reactant: C=C(C)CBr.C=CC(=C)C
Product: C=C(C)[C@H](Br)[C@H](C)C(=C)C
Reaction energy: -21 ± 1 kcal/mol
Barrier: 49 ± 2 kcal/mol

* * *

Reactant: C=N[C@H](SNS)[C@@H](C)O
Product: C/N=C/C(C)O.S=NS
Reaction energy: 23 ± 2 kcal/mol
Barrier: 42 ± 1 kcal/mol

Reactant: C=N[C@H](SNS)[C@@H](C)O
Product: CC=O.[CH2-]/[NH+]=C/SNS
Reaction energy: 39 ± 1 kcal/mol
Barrier: 47 ± 1 kcal/mol

Reactant: C=N[C@H](SNS)[C@@H](C)O
Product: C=NC([SH+]N[S-])C(C)O
Reaction energy: 38 ± 1 kcal/mol
Barrier: 49 ± 1 kcal/mol

Reactant: C=N[C@H](SNS)[C@@H](C)O
Product: C/N=C/SNS.CC=O
Reaction energy: 10 ± 1 kcal/mol
Barrier: 52 ± 1 kcal/mol

Reactant: C=N[C@H](SNS)[C@@H](C)O
Product: C/N=C/SNS.C=CO
Reaction energy: 19 ± 1 kcal/mol
Barrier: 60 ± 1 kcal/mol

* * *

Reactant: C[C@H]1CC[C@@](F)(CBr)C1
Product: C[C@H]1CC[C@](Br)(CF)C1
Reaction energy: 3 ± 1 kcal/mol
Barrier: 53 ± 1 kcal/mol

Reactant: C[C@H]1CC[C@@](F)(CBr)C1
Product: CC1CC=C(CBr)C1.F
Reaction energy: 14 ± 1 kcal/mol
Barrier: 55 ± 1 kcal/mol

Reactant: C[C@H]1CC[C@@](F)(CBr)C1
Product: CC1CC/C(=C/Br)C1.F
Reaction energy: 16 ± 1 kcal/mol
Barrier: 59 ± 1 kcal/mol

Reactant: C[C@H]1CC[C@@](F)(CBr)C1
Product: CC(C)CC/C(F)=C\Br
Reaction energy: 22 ± 1 kcal/mol
Barrier: 116 ± 1 kcal/mol

* * *

Reactant: CCN(C)N(C)CO
Product: C=O.CCN(C)NC
Reaction energy: 18 ± 1 kcal/mol
Barrier: 43 ± 1 kcal/mol

Reactant: CCN(C)N(C)CO
Product: C/C=N/C.CNCO
Reaction energy: -8 ± 1 kcal/mol
Barrier: 69 ± 1 kcal/mol

Reactant: CCN(C)N(C)CO
Product: C=C.CNN(C)CO
Reaction energy: 20 ± 1 kcal/mol
Barrier: 71 ± 1 kcal/mol

* * *

Reactant: CO/C(=C\N)[C@H]1C[C@@H]1S
Product: CO/C(=C\N)CCC=S
Reaction energy: -6 ± 1 kcal/mol
Barrier: 56 ± 1 kcal/mol

Reactant: CO/C(=C\N)[C@H]1C[C@@H]1S
Product: CO/C(=C\N)C(C)C=S
Reaction energy: -8 ± 1 kcal/mol
Barrier: 59 ± 1 kcal/mol

* * *

Reactant: CC(C)CBr.[SiH4]
Product: CC(C)C.[SiH3]Br
Reaction energy: -33 ± 1 kcal/mol
Barrier: 70 ± 1 kcal/mol

Reactant: CC(C)CBr.[SiH4]
Product: CC(C)([SiH3])CBr.[H][H]
Reaction energy: 8 ± 1 kcal/mol
Barrier: 79 ± 1 kcal/mol

Reactant: CC(C)CBr.[SiH4]
Product: CC(C[SiH3])CBr.[H][H]
Reaction energy: 7 ± 1 kcal/mol
Barrier: 80 ± 1 kcal/mol

Reactant: CC(C)CBr.[SiH4]
Product: CC(C)C([SiH3])Br.[H][H]
Reaction energy: 7 ± 1 kcal/mol
Barrier: 81 ± 1 kcal/mol